Easiest reactions found, calculated (electronic energies, gas phase; reactants and products apart; machine-learned potential, ±0.6 kcal/mol)

Reactions of C/C=C\C=C(/C)Cl
* C=C/C=C\C(C)Cl, Ea = 42.0 kcal/mol   reaction energy 2.8 kcal/mol
* C=C(Cl)/C=C\CC, Ea = 43.7 kcal/mol   reaction energy 5.7 kcal/mol
* C[C@H]1C=C[C@@]1(C)Cl, Ea = 47.4 kcal/mol   reaction energy 9.8 kcal/mol
* CC#C/C=C\C.Cl, Ea = 68.1 kcal/mol   reaction energy 28.7 kcal/mol
* C=C=C/C=C\C.Cl, Ea = 72.7 kcal/mol   reaction energy 32.4 kcal/mol

Reactions of CN(C#N)CC[SiH2]Br
* C=C[SiH2]Br.CN=C=N, Ea = 53.6 kcal/mol   reaction energy 25.9 kcal/mol
* CN1C=N[SiH](Br)CC1, Ea = 61.8 kcal/mol   reaction energy -32.3 kcal/mol
* C=C[SiH2]Br.CNC#N, Ea = 69.9 kcal/mol   reaction energy 22.3 kcal/mol
* C/N=C/C[SiH2]Br.[C-]#[NH+], Ea = 83.2 kcal/mol   reaction energy 31.3 kcal/mol
* CN1C(=N)C1C[SiH2]Br, Ea = 106.8 kcal/mol   reaction energy 27.0 kcal/mol
* N=C1CN1CC[SiH2]Br, Ea = 108.0 kcal/mol   reaction energy 29.3 kcal/mol

Reactions of B1CC12CC2.CN1CSS1
* C=[N+](C)SS[BH-]1CC12CC2, Ea = 20.0 kcal/mol   reaction energy -31.3 kcal/mol